Loss of water, calculated (gas phase, electronic energies; products apart; closed-shell steps only; from a machine-learned potential, ±0.5 kcal/mol)

(reaction energy, barrier; kcal/mol)
CC(C)(O)CSO>>CC(C)=CSO.O  14.6  61.8
COOC(C)(C=O)C(C)(O)O>>COOC(C)(C=O)C(C)=O.O  8.7  45.2
CCOC(O)(CCN)CCF>>CCO/C(=C/CN)CCF.O  16.3  68.6
ON(CF)C(=S)S>>F/C=N\C(=S)S.O  -19.9  75.3